[R]c1ccc[nH]1 with borane (addition): computed barriers against R (electronic energies, gas phase; relative to separate molecules; lowest routes found; from a machine-learned potential, ±0.6 kcal/mol)

R = difluoromethyl: B.FC(F)c1ccc[nH]1 → BC1CC=C(C(F)F)N1

| R | barrier (kcal/mol) | reaction energy (kcal/mol) |
|---|---|---|
| allyl | 2 | -8 |
| isopropenyl | 4 | -7 |
| carboxymethyl | 4 | -8 |
| vinyl | 5 | -7 |
| difluoromethyl | 6 | -6 |